Isomers, calculated energies in kcal/mol (electronic energies, gas phase; best shapes found)

isomer,energy
CCN[O-],0.0
CC[N-]O,11.4 ± 0.3
CCO[NH-],16.7 ± 0.3
[CH2-]CNO,17.0 ± 0.3

isomer,energy
C[C@]1(CF)CC[C@@H](F)C1,0.0
C[C@]1(CF)CC[C@H](F)C1,1.2 ± 0.6
C[C@H]1[C@@H](F)C[C@]1(C)CF,18.9 ± 0.6
C=CC(C)(CF)CCF,21.7 ± 0.6
C[C@H]1[C@H](F)[C@]1(C)CCF,27.1 ± 0.6

isomer,energy
CN1CC[C@H](N)N[Si@@H]1C,0.0
CN1CC[C@H](N)N[Si@H]1C,1.0 ± 0.6
CN1C[C@H](CN)N[Si@H]1C,6.2 ± 0.6
CN(C/C=C/N)[SiH](C)N,9.5 ± 0.6

isomer,energy
COCC/C=N/C=C(C)C,0.0
C=C(C)/C=N/CCCOC,2.1 ± 0.7
COCC1CN1C=C(C)C,20.9 ± 0.7